Calculated reactions, lowest barriers found (gas phase, electronic energies; relative to separate molecules; ±0.8 kcal/mol)

Reactant: N#CCc1cccs1.O=CO
Product: N=C(Cc1cccs1)OC=O
Reaction energy: -1.6 kcal/mol
Barrier: 22.3 kcal/mol

Reactant: N#CCc1cccs1.O=CO
Product: N#CCC1(OC=O)CC=CS1
Reaction energy: 5.5 kcal/mol
Barrier: 42.7 kcal/mol

Reactant: N#CCc1cccs1.O=CO
Product: N#CCC1(C(=O)O)C=CCS1
Reaction energy: -6.6 kcal/mol
Barrier: 56.0 kcal/mol

* * *

Reactant: CP(C)CC#N.O=CO
Product: CP(C)CC(=N)OC=O
Reaction energy: 0.8 kcal/mol
Barrier: 24.1 kcal/mol

Reactant: CP(C)CC#N.O=CO
Product: CP(C)C=C=NC(O)O
Reaction energy: 25.5 kcal/mol
Barrier: 46.2 kcal/mol

* * *

Reactant: N#CCc1ccccc1.O=CO
Product: N=C(Cc1ccccc1)OC=O
Reaction energy: -1.3 kcal/mol
Barrier: 22.3 kcal/mol

Reactant: N#CCc1ccccc1.O=CO
Product: OC(O)N=C=Cc1ccccc1
Reaction energy: 23.2 kcal/mol
Barrier: 45.1 kcal/mol

Reactant: N#CCc1ccccc1.O=CO
Product: N#CCC1(OC=O)C=CC=CC1
Reaction energy: 19.3 kcal/mol
Barrier: 50.5 kcal/mol

Reactant: N#CCc1ccccc1.O=CO
Product: N#CCC1=CC(OC=O)CC=C1
Reaction energy: 18.1 kcal/mol
Barrier: 53.4 kcal/mol

Reactant: N#CCc1ccccc1.O=CO
Product: N#CCC1=C[C@@H]2C=C[C@H]1O[C@@H]2O
Reaction energy: 35.4 kcal/mol
Barrier: 54.4 kcal/mol

* * *

Reactant: N#CCCC#N.O=CO
Product: N#CCCC(=N)OC=O
Reaction energy: -3.4 kcal/mol
Barrier: 21.9 kcal/mol

Reactant: N#CCCC#N.O=CO
Product: N#CCC=C=NC(O)O
Reaction energy: 26.7 kcal/mol
Barrier: 44.0 kcal/mol

Reactant: N#CCCC#N.O=CO
Product: N#CCC/C(O)=N/C=O
Reaction energy: -9.6 kcal/mol
Barrier: 61.2 kcal/mol